Calculated reaction path (gas phase, electronic energies; ±0.6 kcal/mol)

[BH3-]/[O+]=C(C)\C=C\C1CC1 → BO/C(C)=C\CC1CC1 ([1,5] hydrogen shift)

Reactant (Å):
C 0.50 0.65 0.16
C -0.21 -0.48 -0.08
C -1.50 -0.81 0.49
O -2.21 -0.09 1.22
C -2.04 -2.17 0.17
C 1.80 0.95 -0.44
C 2.77 -0.18 -0.77
C 2.08 0.54 -1.87
H 0.09 1.38 0.83
H 0.19 -1.24 -0.74
H -3.01 -2.30 0.63
H -2.12 -2.28 -0.91
H -1.35 -2.93 0.52
H 2.25 1.87 -0.12
H 2.45 -1.18 -0.52
H 3.82 0.02 -0.60
H 2.65 1.23 -2.48
H 1.27 0.04 -2.38
B -2.04 1.40 1.75
H -1.86 2.08 0.76
H -1.08 1.38 2.48
H -3.08 1.62 2.31

Transition state (Å), 11.2 kcal/mol above it:
C 0.56 0.45 0.44
C -0.11 -0.73 0.11
C -1.36 -1.02 0.66
O -2.06 -0.14 1.27
C -2.04 -2.33 0.44
C 1.58 1.06 -0.42
C 2.59 0.14 -1.10
C 1.56 0.86 -1.91
H 0.60 0.74 1.47
H 0.19 -1.31 -0.75
H -3.11 -2.18 0.32
H -1.63 -2.84 -0.43
H -1.87 -2.97 1.31
H 1.97 2.00 -0.06
H 2.47 -0.92 -0.94
H 3.61 0.50 -1.14
H 1.87 1.69 -2.52
H 0.73 0.28 -2.30
B -1.68 1.30 1.51
H -0.83 1.54 0.55
H -1.02 1.43 2.51
H -2.67 1.97 1.42

Product (Å), at -32.4 kcal/mol:
C 0.98 0.71 0.69
C 0.36 -0.66 0.61
C -0.94 -0.94 0.58
O -1.90 0.07 0.59
C -1.54 -2.29 0.47
C 1.51 1.23 -0.63
C 1.96 0.31 -1.73
C 0.69 1.11 -1.88
H 1.80 0.67 1.41
H 1.03 -1.50 0.55
H -2.17 -2.36 -0.42
H -0.77 -3.05 0.41
H -2.17 -2.49 1.34
H 2.08 2.15 -0.53
H 1.85 -0.75 -1.58
H 2.81 0.61 -2.31
H 0.69 1.94 -2.57
H -0.25 0.57 -1.80
B -2.20 0.73 1.72
H 0.25 1.42 1.08
H -1.66 0.44 2.75
H -3.01 1.59 1.63

Bond lengths, start to saddle to product (Å; atoms in order): B19–H20 1.21, 1.30, 2.63; C1–H20 2.82, 1.76, 1.09